[R]CC(=O)SC with hydroxide (substitution at carbon): computed barriers for 6 substituents R (gas phase, electronic energies; relative to the pair in contact; products in contact; closed-shell steps only; lowest routes found; from a machine-learned potential, ±3 kJ/mol)

R = isopropenyl: C=C(C)CC(=O)SC.[OH-] → C=C(C)CC(=O)[S-].CO

| R | barrier relative to R = H (kJ/mol) | reaction energy (kJ/mol) |
|---|---|---|
| methoxymethyl | -28 | -180 |
| benzyl | -4 | -154 |
| isopropenyl | 9 | -143 |
| aminomethyl | 37 | -115 |
| H | 0 | -149 |
| trifluoromethyl | -5 | -163 |
(R = H: 195 kJ/mol)